Easiest reactions found, calculated (electronic energies, gas phase; products apart; ±0.7 kcal/mol)

reaction, barrier, reaction energy (kcal/mol)
CCSC1=C(OC)C=CC1 -> CCSC1C=CC=C1OC | 34.8 | 1.9
CCSC1=C(OC)C=CC1 -> CCSC1=CCC=C1OC | 34.8 | -1.3
CCSC1=C(OC)C=CC1 -> C=C.COC1C=CCC1=S | 55.1 | 31.2